Calculated reactions, lowest barriers found (electronic energies, gas phase; relative to the pair in contact; products in contact)

Start: SCc1ccncc1.[C-]#N

| product | reaction energy (kcal/mol) | barrier (kcal/mol) | kind |
|---|---|---|---|
| [C-]#[NH+].[S-]Cc1ccncc1 | 2.3 ± 0.7 | 3.3 ± 0.7 | hydrogen transfer between molecules |
| N#CC1C=C(CS)C=C[N-]1 | 21.5 ± 0.7 | 30.9 ± 0.7 | addition |

Start: OCCCS.[N-]=[N+]=[N-]

| product | reaction energy (kcal/mol) | barrier (kcal/mol) | kind |
|---|---|---|---|
| OCCC[S-].[N-]=[N+]=N | 6.7 ± 0.6 | 9.1 ± 0.6 | hydrogen transfer between molecules |
| [N-]=[N+]=NCCCO.[SH-] | 21.7 ± 0.6 | 41.4 ± 0.6 | substitution at carbon |
| [CH2-]CO.[N-]=[N+]=NCS | 79.8 ± 0.6 | 86.6 ± 0.6 | substitution at carbon |
| [N-]=[N+]=NCCCS.[OH-] | 46.0 ± 0.6 | 90.2 ± 0.6 | substitution at carbon |

Start: C=[NH2+].SCBr

| product | reaction energy (kcal/mol) | barrier (kcal/mol) | kind |
|---|---|---|---|
| [NH3+]CSCBr | -17.8 ± 0.3 | 18.8 ± 0.3 | addition |
| [H][H].[NH2+]=CSCBr | 9.9 ± 0.4 | 63.8 ± 0.4 |  |

Start: CN=[N+]=[N-].C[O-]

| product | reaction energy (kcal/mol) | barrier (kcal/mol) | kind |
|---|---|---|---|
| C=NN=[N-].CO | 5.9 ± 0.4 | 6.6 ± 0.4 | hydrogen transfer between molecules |
| COC.[N-]=[N+]=[N-] | -32.9 ± 0.4 | 10.6 ± 0.5 | substitution at carbon |

Start: CC#[O+].CN=[N+]=[N-]

| product | reaction energy (kcal/mol) | barrier (kcal/mol) | kind |
|---|---|---|---|
| C=C=O.CN[N+]#N | 5.5 ± 0.5 | 6.4 ± 0.5 | hydrogen transfer between molecules |
| CN=[N+]=NC.[C-]#[O+] | 6.4 ± 0.5 | 62.5 ± 0.5 | substitution at carbon |
| C/C(O)=N/[N+]1=NC1 | 15.0 ± 0.5 | 63.2 ± 0.6 |  |

Start: C[S-].OB(O)CS

| product | reaction energy (kcal/mol) | barrier (kcal/mol) | kind |
|---|---|---|---|
| CS.OB(O)C[S-] | 1.3 ± 0.5 | 6.8 ± 0.5 | hydrogen transfer between molecules |
| CSCB(O)O.[SH-] | -7.0 ± 0.5 | 24.0 ± 0.5 | substitution at carbon |
| CSB(O)O.C[S-] | -10.2 ± 0.5 | 47.3 ± 0.5 |  |